Isomers by computed energy, kcal/mol (gas phase, electronic energies; best shapes found; from a machine-learned potential, ±0.5 kcal/mol)

isomer,energy
CO/C=C(/S)CS,0.0
COCC(=S)CS,0.7
COCC1(S)CS1,2.7

isomer,energy
C/C(=C/C=O)Cc1ccccc1,0.0
C/C(=C\c1ccccc1)CC=O,2.0
C/C(=C\c1ccccc1)C1CO1,23.3

isomer,energy
C=CC1=NCC1=C,0.0
C=NC1=CCC1=C,5.9
C=C=C(C=C)N=C,11.6

isomer,energy
SCC1=NCCO1,0.0
O=C(CS)N1CC1,16.1
OC1(N2CC2)CS1,33.0
O/C(=C/S)N1CC1,34.4